Loss of isocyanic acid, calculated (gas phase, electronic energies; closed-shell steps only; ±0.7 kcal/mol)

barrier in kcal/mol
NC(=O)C1CCCCC1 | C1CCCCC1.N=C=O | 86.0
NC(=O)[C@@H]1CC[C@@H](N)CC1 | N=C=O.NC1CCCCC1 | 86.1
NC(=O)[C@@H]1CC[C@H](CF)CC1 | FCC1CCCCC1.N=C=O | 90.9
CC(=O)NC1CCCCC1 | CC1CCCCC1.N=C=O | 117.4
N#C[C@@H]1CC[C@@H](C(N)=O)CC1 | N#CC1CCCCC1.N=C=O | 86.5
NC(=O)[C@@H]1CC[C@@H](S)CC1 | N=C=O.SC1CCCCC1 | 86.2